Substituent effects on [R]CC(=O)C=C with dimethylamine (addition), calculated (gas phase, electronic energies; relative to separate molecules; lowest routes found; machine-learned potential, ±0.8 kcal/mol)

R = difluoromethyl: C=CC(=O)CC(F)F.CNC → CC(C(=O)CC(F)F)N(C)C

barrier relative to R = H, reaction energy (kcal/mol)
R = formyl, -2.0, -20.3
R = difluoromethyl, -0.9, -21.0
R = H, 0.0, -20.0
R = propynyl, +0.5, -19.8
R = propargyl, +5.0, -19.9
(R = H: 47.6 kcal/mol)